[1,3] hydrogen shift, calculated barrier and reaction energy (gas phase, no zero-point energy; closed-shell steps only; ±0.6 kcal/mol)

(barrier, reaction energy; kcal/mol)
- C/N=N/C(C)=C/O → C=NN/C(C)=C/O: 67.6, 7.3
- CN(C)C(N)=O → CN(C)C(=N)O: 45.1, 14.8
- C=C(N)CON(C)CC → CCN(C)OCC(C)=N: 67.5, -2.4
- OC1=CCC(O)OCS1 → O=C1CCC(O)OCS1: 52.8, -15.9
- C/C=N/C(=O)CC(=O)S → C/C=N/C(=O)CC(O)=S: 32.0, 2.7
- C=C(C)C(F)(CC)NC → C=C(C)C(F)([CH-]C)[NH2+]C: 78.6, 77.8